Computed reactions, easiest found (gas phase, electronic energies; reactants and products apart; closed-shell steps only; from a machine-learned potential)

# C/C(N)=C\OP

| product | barrier (kcal/mol) | reaction energy (kcal/mol) | kind |
|---|---|---|---|
| CC(N)(P)C=O | 47 ± 1 | -4 ± 1 | [1,3] shift of a group |
| CC(=N)COP | 64 ± 1 | -5 ± 1 | [1,3] hydrogen shift |

---

# CCN1NO1.S=NC12[NH2+][BH-]1[N+]([S-])=NO2

| product | barrier (kcal/mol) | reaction energy (kcal/mol) | kind |
|---|---|---|---|
| C/C=N/NO.S=NC12N[BH-]1[N+](S)=NO2 | 30 ± 2 | -35 ± 2 |  |

---

# CC[C@H](Cl)C/C(=C\Cl)[C@H](C)N

| product | barrier (kcal/mol) | reaction energy (kcal/mol) | kind |
|---|---|---|---|
| CC/C=C/C(=C\Cl)C(C)N.Cl | 54 ± 1 | 18 ± 1 | loss of hydrogen chloride |
| C/C=C/C/C(=C\Cl)C(C)N.Cl | 54 ± 1 | 21 ± 1 | loss of hydrogen chloride |
| CC/C=C\C(=C/Cl)C(C)N.Cl | 60 ± 1 | 22 ± 1 | loss of hydrogen chloride |
| CC[C@H](Cl)C[C@]1(CCl)N[C@H]1C | 75 ± 1 | 11 ± 1 |  |
| C=C/C(=C/Cl)CC(Cl)CC.N | 75 ± 1 | 14 ± 1 | loss of ammonia |
| CC[C@H](Cl)C[C@]1(CCl)C[C@@H]1N | 84 ± 2 | 8 ± 1 |  |

---

# CC1(C)CCC1CS

| product | barrier (kcal/mol) | reaction energy (kcal/mol) | kind |
|---|---|---|---|
| C=C(C)CCCCS | 65 ± 2 | -1 ± 1 |  |
| CC(C)CCC1CS1 | 69 ± 1 | -5 ± 1 |  |
| CC(C)CC/C=C\S | 92 ± 1 | -2 ± 1 |  |
| CCC(C)(C)/C=C/S | 95 ± 1 | -3 ± 1 |  |

---

# BC[C@]1(C)C[C@H](N)CN1

| product | barrier (kcal/mol) | reaction energy (kcal/mol) | kind |
|---|---|---|---|
| BCC(C)(C)NCC=N | 97 ± 1 | 12 ± 1 |  |
| BCC(C)(CC=N)NC | 100 ± 1 | 15 ± 1 |  |

---

# CCC(C)(CCO)NN

| product | barrier (kcal/mol) | reaction energy (kcal/mol) | kind |
|---|---|---|---|
| C=O.CCC(C)(C)NN | 88 ± 1 | 20 ± 1 | loss of formaldehyde |
| CC/C(C)=N/N.CCO | 100 ± 1 | 10 ± 1 | loss of ethanol |

---

# CC1(S)CNNCN1

| product | barrier (kcal/mol) | reaction energy (kcal/mol) | kind |
|---|---|---|---|
| CC1([S-])CNNC[NH2+]1 | 34 ± 1 | 17 ± 1 | [1,3] hydrogen shift |
| C=C1CNNCN1.S | 73 ± 1 | 21 ± 1 | loss of hydrogen sulfide |
| CC1(S)C[NH2+]N[CH-]N1 | 76 ± 1 | 70 ± 1 | hydrogen shift |
| CC1=CNNCN1.S | 76 ± 1 | 18 ± 1 | loss of hydrogen sulfide |
| C.S=C1CNNCN1 | 81 ± 1 | 6 ± 1 | loss of methane |

---

# CCC1(OC)CCBN1

| product | barrier (kcal/mol) | reaction energy (kcal/mol) | kind |
|---|---|---|---|
| CCC1=[NH+][BH-](OC)CC1 | 30 ± 1 | -3 ± 1 |  |
| CCC1=NBCC1.CO | 61 ± 1 | 34 ± 1 | loss of methanol |
| CC/C(=C/CBN)OC | 82 ± 1 | 13 ± 1 |  |
| CC.COC1=NBCC1 | 101 ± 1 | 22 ± 1 | loss of ethane |
| COC1(C)CCBNC1 | 102 ± 1 | 1 ± 1 |  |

---

# C/C(=C\Br)C(C)(C)C(C)C

| product | barrier (kcal/mol) | reaction energy (kcal/mol) | kind |
|---|---|---|---|
| C=CC.CC(C)=C(C)CBr | 60 ± 1 | 21 ± 1 | loss of propene |
| C[C@H]1C[C@@](C)(CBr)C1(C)C | 98 ± 1 | -2 ± 1 |  |
| C/C(=C(/C)C(C)Br)C(C)C | 98 ± 1 | -3 ± 1 | [1,3] shift of a group |
| C/C(=C\Br)C(C)C.C=CC | 103 ± 1 | 22 ± 1 | loss of propene |
| C.CC1=C(Br)C1(C)C(C)C | 105 ± 2 | 46 ± 1 | loss of methane |

---

# P[C@]12C=C=CN[C@H]1C2

| product | barrier (kcal/mol) | reaction energy (kcal/mol) | kind |
|---|---|---|---|
| PC12C=C1[CH-][NH+]=CC2 | 29 ± 1 | 7 ± 1 | [1,4] shift of a group |
| C#C/C=C(\P)CC=N | 42 ± 1 | -24 ± 1 |  |
| C#C[C@H]1N[C@H]1C(=C)P | 51 ± 1 | -6 ± 1 |  |
| C#CC=N.PC1=CC1 | 58 ± 1 | 34 ± 1 | retro-[4+2] cycloaddition |
| P[C@]12C=C3CN3[C@H]1C2 | 63 ± 2 | 8 ± 1 |  |

---

# CC(=N)NNCN

| product | barrier (kcal/mol) | reaction energy (kcal/mol) | kind |
|---|---|---|---|
| C/C(N)=N\NCN | 46 ± 1 | 0 ± 1 | [1,3] hydrogen shift |
| C=NNC(C)=N.N | 50 ± 1 | 12 ± 1 | loss of ammonia |
| CC(N)/N=N/CN | 61 ± 1 | 7 ± 1 |  |
| C=C(N)NNCN | 68 ± 1 | 13 ± 1 | [1,3] hydrogen shift |

---

# CSC1(C#CO)CNC=N1

| product | barrier (kcal/mol) | reaction energy (kcal/mol) | kind |
|---|---|---|---|
| CSC1(C#C[O-])CNC=[NH+]1 | 35 ± 1 | 3 ± 1 | [1,5] hydrogen shift |
| CS.O=C=C=C1CNC=N1 | 38 ± 1 | -6 ± 1 | loss of methanethiol |
| C=S.OC=C=C1CNC=N1 | 39 ± 1 | 15 ± 1 |  |
| C#CO.CSC1=NC=NC1 | 55 ± 1 | 12 ± 1 |  |
| CSC12CNCN1C2=C=O | 64 ± 1 | 7 ± 1 |  |